Computed reactions, easiest found (gas phase, no zero-point energy; products apart; from a machine-learned potential, ±1.2 kJ/mol)

Start: CC#CCC(=O)O

| product | barrier (kJ/mol) | reaction energy (kJ/mol) |
|---|---|---|
| C=C=CC.O=C=O | 183 | -17 |
| CC1=CC1C(=O)O | 297 | 59 |
| CC#CC=C(O)O | 305 | 69 |
| CC#CC=C=O.O | 312 | 143 |
| CC#CC.O=C=O | 312 | -34 |
| Cc1ccc(O)o1 | 320 | -45 |
| CC1=C=CC(O)O1 | 360 | 235 |